Isomers, calculated energies in kJ/mol (electronic energies, gas phase; best shapes found; ±3 kJ/mol)

C[C@H](O)[C@H]1N[C@@H](O)CCO1 < C[C@H](O)[C@@H](C=N)OCCO < C[C@H](O)[C@@H]1OCC[C@@H]1NO < CC(O)COCC/C=N\O
0, 100, 169, 196

---

CC1(F)CS/C1=C/C=O < C[C@@]1(C(F)=S)C[C@H]1C=O < C=C(C)C(C=O)C(F)=S < C[C@]1(C=C=O)CS[C@@H]1F < C=C1CSC1(F)/C=C/O < C[C@]12CS[C@@]1(F)[C@@H]2C=O < C[C@]12CS[C@@]1(F)/C2=C/O < CC1(CS)C(F)=C1C=O
0, 26, 29, 33, 70, 91, 164, 195

---

C=C(C)CNC(C)=S < C=CC(C)NC(C)=S < CCCC1N=C(C)S1 < CC(=S)N[C@H]1C[C@H]1C < CC(=S)CC(C)C=N < CC(=S)C(C)CC=N < C[C@@]1(S)C[C@@H]2C[C@@H]2N1 < C/C(S)=N\[C@H]1C[C@H]1C < C=C(S)N[C@H]1C[C@H]1C
0, 3, 18, 31, 33, 37, 61, 79, 111

---

CCCC(=O)C(=O)C(C)S < CCCC(=O)/C(O)=C(/C)S < CCC[C@]1(O)S[C@H](C)C1=O < CC/C=C(\O)C(=O)C(C)S < CCCC(=O)[C@]1(O)S[C@H]1C
0, 11, 18, 20, 26